Calculated reactions (gas phase, electronic energies; closed-shell steps only)

From S/C=C\SC1(S)CC1

| product | barrier (kcal/mol) | kind |
|---|---|---|
| [S-]C1([SH+]/C=C\S)CC1 | 47.8 ± 0.6 | [1,3] hydrogen shift |
| S=C1CC1.S=CCS | 48.8 ± 0.6 |  |
| C=C(S)CC(S)C=S | 63.2 ± 0.6 |  |
| S=CCS.SC1=CC1 | 69.5 ± 0.6 |  |

* * *

From FC1CC=NC(=S)S1

| product | barrier (kcal/mol) | kind |
|---|---|---|
| C=CN=C=S.FC=S | 42.5 ± 0.6 | retro-[4+2] cycloaddition |
| FC(CC=S)N=C=S | 48.2 ± 0.6 |  |
| F.S=c1ncccs1 | 51.5 ± 0.6 | loss of hydrogen fluoride |
| FC1C=CN=C(S)S1 | 58.6 ± 0.6 | [1,5] hydrogen shift |
| FC(=S)/N=C\CC=S | 61.3 ± 0.6 |  |
| F[C@@H]1C[C@@H]2N=C(S1)S2 | 62.6 ± 0.6 | ring closure (ring of 4) |
| FC(=S)CCN=C=S | 65.0 ± 0.7 |  |

* * *

From N=C1[C@@H]2C[C@]12CN

| product | barrier (kcal/mol) | kind |
|---|---|---|
| C=C(C=C=N)CN | 42.9 ± 0.5 |  |
| C=N.NC1=C2CC12 | 55.3 ± 0.5 |  |
| N=C1C=CC1CN | 62.7 ± 2.1 |  |
| N#C[C@@H]1C[C@H]1CN | 67.7 ± 0.5 |  |
| N#CC1(CN)CC1 | 69.5 ± 0.5 |  |
| NCC12CC1=C2N | 91.9 ± 0.5 | [1,3] hydrogen shift |

* * *

From NCC1=CNCB1

| product | barrier (kcal/mol) | kind |
|---|---|---|
| NCC1BC=NC1 | 68.2 ± 0.5 |  |
| C[B-]1=C(C=N)C[NH2+]1 | 77.5 ± 0.5 |  |
| C/B=C(\C=N)CN | 77.5 ± 0.5 |  |
| B/C(=C\N=C)CN | 79.5 ± 0.5 |  |
| C=C1BCN=C1.N | 81.3 ± 0.5 | loss of ammonia |
| B1CN[C@@H]2NC[C@@H]12 | 85.2 ± 0.6 |  |